Addition: 10 computed examples (electronic energies, gas phase; relative to the pair in contact; closed-shell steps only; ±0.6 kcal/mol)

(reaction energy, barrier; kcal/mol)
C=[NH2+].OCC1CO1 | [NH3+]COCC1CO1 | -19.3 | 20.0
C#CCC1CO1.C=[NH2+] | C[NH2+]C=C=CC1CO1 | -4.8 | 43.2
C=[NH2+].CC#CC1CO1 | C=[NH+]/C(C)=C/C1CO1 | -21.5 | 45.3
C#CC1CO1.C[S-] | [CH-]=C(SC)C1CO1 | +6.9 | 16.6
C=[NH2+].CC#CC1CO1 | CC(=C=C1CO1)C[NH3+] | -2.4 | 30.1
C=[N+]([O-])[O-].CSC1=CC(=O)OC1=O | C=[N+]([O-])OC1(SC)C=C([O-])OC1=O | +10.7 | 13.1
Fc1ccc(C2CO2)cc1.[BH4-] | [BH3-][C@@]1([C@H]2CO2)C=C[C@H](F)C=C1 | +1.4 | 47.9
Nc1ccc(C2CO2)cc1.[NH4+] | N[C@H]1C=CC([C@H]2CO2)=C[C@@H]1[NH3+] | +32.9 | 58.5
CS(=O)([O-])=CCl.N | CS(N)([O-])(O)=CCl | +62.0 | 64.0
C=[NH2+].c1ccc(OC2CO2)cc1 | [NH3+]C[C@H]1C=CC=C=C1O[C@H]1CO1 | +55.7 | 74.4